Easiest reactions found, calculated (gas phase, no zero-point energy; products apart; closed-shell steps only)

{
 "reactant": "C=C(O)CC(Br)(CC)CCF",
 "reactions_kj_mol": [
  {
   "product": "CCC(Br)(CCF)CC(C)=O",
   "barrier": 247,
   "reaction_energy": -56,
   "error": 3,
   "type": "[1,3] hydrogen shift"
  },
  {
   "product": "C=C(O)CC(CC)(CF)CBr",
   "barrier": 289,
   "reaction_energy": 17,
   "error": 4
  },
  {
   "product": "CCC1(Br)CCCC(=O)C1.F",
   "barrier": 308,
   "reaction_energy": -84,
   "error": 3,
   "type": "loss of hydrogen fluoride"
  },
  {
   "product": "CC[C@]1(Br)C[C@H](F)[C@](C)(O)C1",
   "barrier": 322,
   "reaction_energy": -81,
   "error": 9
  },
  {
   "product": "C#CCC(Br)(CC)CCF.O",
   "barrier": 367,
   "reaction_energy": 131,
   "error": 3,
   "type": "loss of water"
  },
  {
   "product": "CC[C@](Br)(CCF)[C@H]1C[C@H]1O",
   "barrier": 376,
   "reaction_energy": 72,
   "error": 3
  },
  {
   "product": "C=C=O.CCC(C)(Br)CCF",
   "barrier": 396,
   "reaction_energy": 63,
   "error": 3,
   "type": "loss of ketene"
  }
 ]
}